Computed barriers and reaction energies (electronic energies, gas phase; ±3 kJ/mol)

CCC/C(C)=[N:1]\[O:2]C#[C:3]O>>CCC/C(C)=[N:1]\[C:3](O)=C=[O:2]
broken N1–O2; formed N1–C3
energy change -263 kJ/mol, barrier 65 kJ/mol